N#C/C=C\c1ccncc1 with 7 partners: lowest computed barriers found (electronic energies, gas phase; relative to separate molecules; closed-shell steps only; from a machine-learned potential, ±0.04 eV)

hydrogen bromide: N=C(Br)/C=C\c1ccncc1, barrier 1.37 eV, ΔE -0.06 eV
ozone: N#C[C@@H]1OOO[C@@H]1c1ccncc1, barrier 0.34 eV, ΔE -1.96 eV
formonitrile oxide: N#C[C@@H]1C=NO[C@@H]1c1ccncc1, barrier 0.56 eV, ΔE -1.64 eV
hydrogen cyanide: N#C[C@@H]1C=C2C=CN=C[C@H]2C=N1, barrier 1.82 eV, ΔE 0.38 eV
hydroxylamine: N=C=CC(NO)c1ccncc1, barrier 2.13 eV, ΔE 0.30 eV
trimethylphosphine: CP(C)CC(C=C=N)c1ccncc1, barrier 3.77 eV, ΔE 0.23 eV
2-methoxybutadiene: C=C(OC)[C@@H]1C[C@H]2C=N[C@@H]1C=C2/C=C\C#N, barrier 1.15 eV, ΔE -0.30 eV